Computed reactions and barriers (gas phase, electronic energies; relative to separate molecules; products apart, ions in contact; closed-shell steps only; from a machine-learned potential)

CC[CH:2](C=[CH2:1])[C:3](=N)N=[CH2:4]>>CC/[CH:2]=C/[CH2:1][CH2:4]N=[C:3]=N
broken C2–C3; formed C1–C4
energy change -23 ± 3 kJ/mol   activation energy 171 ± 3 kJ/mol

C=C[CH:1](C(N=C)=[NH:4])[CH2:2][CH3:3]>>C=C/[CH:1]=C(/N=C)[NH2:4].[CH2:2]=[CH2:3]
broken C1–C2, C3–H5; formed N4–H5
energy change 109 ± 3 kJ/mol   activation energy 239 ± 3 kJ/mol

C=NC(=N)[CH:2](C=[CH2:1])[CH2:3][CH3:4]>>C=NC(=N)/[CH:2]=C/[CH3:1].[CH2:3]=[CH2:4]
broken C2–C3, C4–H5; formed C1–H5
energy change 98 ± 3 kJ/mol   activation energy 243 ± 3 kJ/mol

CC[CH:2](C=[CH2:1])C(=N)[N:3]=[CH2:4]>>CC[C:2]1=C[CH2:1][CH2:4][NH:3]C1=N
broken C2–H5; formed C1–C4, N3–H5
energy change -120 ± 3 kJ/mol   activation energy 251 ± 3 kJ/mol

C=CC(CC)[C:1](=[NH:2])[N:3]=C>>C=CC(CC)[C:1]#[N:2].C=[NH:3]
broken C1–N3, N2–H4; formed N3–H4
energy change 32 ± 3 kJ/mol   activation energy 256 ± 3 kJ/mol

C=NC(=N)C(C[CH3:3])[CH:2]=[CH2:1]>>C=NC(=N)C1C[CH2:3][CH2:1][CH2:2]1
broken C3–H4; formed C1–C3, C2–H4
energy change -65 ± 3 kJ/mol   activation energy 435 ± 3 kJ/mol

CCOC(C)(C)[CH:1]([OH:2])[OH:3]>>CCOC(C)(C)[CH:1]=[O:2].[OH2:3]
broken C1–O3, O2–H4; formed O3–H4
energy change 50 ± 2 kJ/mol   activation energy 192 ± 2 kJ/mol

CC[O:1][C:2](C)(C(O)O)[CH3:3]>>CC[OH:1].C[C:2](C(O)O)=[CH2:3]
broken O1–C2, C3–H4; formed O1–H4
energy change 88 ± 2 kJ/mol   activation energy 287 ± 2 kJ/mol

CC(C)(C(O)O)[O:3][CH2:2][CH3:1]>>CC(C)(C(O)O)[OH:3].[CH2:1]=[CH2:2]
broken C1–H4, C2–O3; formed O3–H4
energy change 60 ± 2 kJ/mol   activation energy 294 ± 2 kJ/mol

CCO[C:1](C)(C)[CH:2](O)[OH:3]>>CCO[CH:1](C)C.O[CH:2]=[O:3]
broken C1–C2, O3–H4; formed C1–H4
energy change 15 ± 2 kJ/mol   activation energy 356 ± 2 kJ/mol

CC1(Cl)C[S:1][CH2:2]1.NC1=N[SiH2:3]1>>CC(Cl)(C[S:1][SiH:3]1N=C1N)[CH3:2]
broken S1–C2, Si3–H4; formed S1–Si3, C2–H4
energy change -205 ± 3 kJ/mol   activation energy 254 ± 3 kJ/mol

C[C@H]1NC[O:1][C@@:2](C)([SH:3])O1>>CC(NC[OH:1])O[C:2](C)=[S:3]
broken O1–C2, S3–H4; formed O1–H4
energy change -7 ± 3 kJ/mol   activation energy 149 ± 3 kJ/mol

C[C@H]1NCO[C@@:1](C)([SH:2])[O:3]1>>CC(NCO[C:1](C)=[S:2])[OH:3]
broken C1–O3, S2–H4; formed O3–H4
energy change -5 ± 3 kJ/mol   activation energy 161 ± 3 kJ/mol

C[C@H:1]1[NH:2][CH2:3][O:4][C@@:5](C)(S)[O:6]1>>C[C:5](S)=[O:6].C[CH:1]=[NH:2].[CH2:3]=[O:4]
broken C1–O6, N2–C3, O4–C5
energy change 124 ± 3 kJ/mol   activation energy 192 ± 3 kJ/mol

C1NOC1[CH:2]=[S:1].O/N=C/OC[OH:3]>>O/N=C/OC[O:3][C@H:2]([C@@H]1CNO1)[SH:1]
broken O3–H4; formed S1–H4, C2–O3
energy change -62 ± 4 kJ/mol   activation energy 118 ± 4 kJ/mol

C1NOC1[CH:2]=[S:1].OCO/[CH:3]=N/[OH:4]>>OCO[C@@H:3](N=[O:4])[S:1][CH2:2][C@@H]1CNO1
broken O4–H5; formed S1–C3, C2–H5
energy change -15 ± 4 kJ/mol   activation energy 121 ± 4 kJ/mol

C(=[S:1])[CH:2]1CNO1.OCO/[CH:3]=[N:4]/O>>OCO[CH2:3][N:4](O)[S:1]/C=[C:2]1\CNO1
broken C2–H5; formed S1–N4, H5–C3
energy change -13 ± 4 kJ/mol   activation energy 156 ± 4 kJ/mol

C[NH:1][C:2]1(N)CC[O:3]1>>C/[N:1]=[C:2](\N)CC[OH:3]
broken N1–H4, C2–O3; formed O3–H4
energy change -73 ± 2 kJ/mol   activation energy 101 ± 2 kJ/mol

CN[C:1]1([NH2:2])CC[O:3]1>>CN[C:1](CC[OH:3])=[NH:2]
broken C1–O3, N2–H4; formed O3–H4
energy change -72 ± 2 kJ/mol   activation energy 103 ± 2 kJ/mol

CN[C:1]1(N)[CH2:2][CH2:3][O:4]1>>CN[C:1](N)=[O:4].[CH2:2]=[CH2:3]
broken C1–C2, C3–O4
energy change -62 ± 2 kJ/mol   activation energy 202 ± 2 kJ/mol

C[NH:1][C:2]1([NH2:3])CCO1>>C/[N:1]=[C:2]1/CCO1.[NH3:3]
broken N1–H4, C2–N3; formed N3–H4
energy change 38 ± 2 kJ/mol   activation energy 266 ± 2 kJ/mol

C=CS/C(=C/[SH:1])[CH:2](O)[F:3]>>C=CS/C(C=[S:1])=[CH:2]\O.[FH:3]
broken S1–H4, C2–F3; formed F3–H4
energy change 31 ± 3 kJ/mol   activation energy 103 ± 3 kJ/mol

C=CS/C(=C/[SH:1])[CH:2](O)[F:3]>>C=CS/C(C=[S:1])=[CH:2]/O.[FH:3]
broken S1–H4, C2–F3; formed F3–H4
energy change 19 ± 3 kJ/mol   activation energy 128 ± 3 kJ/mol

OC(F)/C(=C\[SH:2])SC=[CH2:1]>>OC(F)C(=C\[S-:2])/[S+]=C\[CH3:1]
broken S2–H3; formed C1–H3
energy change 68 ± 3 kJ/mol   activation energy 167 ± 3 kJ/mol

C=CS/C(=C/S)[CH:1]([OH:2])[F:3]>>C=CS/C(=C/S)[CH:1]=[O:2].[FH:3]
broken C1–F3, O2–H4; formed F3–H4
energy change 25 ± 3 kJ/mol   activation energy 181 ± 3 kJ/mol

FC(/C(=C\S)S[CH:2]=[CH2:1])[OH:3]>>F[C@@H]1/C(=C\S)S[C@@H:2]([CH3:1])[O:3]1
broken O3–H4; formed C1–H4, C2–O3
energy change -62 ± 3 kJ/mol   activation energy 251 ± 3 kJ/mol

OC(F)/[C:3]([S:2]C=[CH2:1])=[CH:4]\S>>C([CH3:1])=[S:2].OC(F)[C:3]#[C:4]S
broken S2–C3, C4–H5; formed C1–H5
energy change 161 ± 3 kJ/mol   activation energy 263 ± 3 kJ/mol

CO[C@@:1]1(C#N)[O:2][CH2:3][C@H:4]1N>>CO[C:1](C#N)=[O:2].N[CH:4]=[CH2:3]
broken C1–C4, O2–C3
energy change -22 ± 3 kJ/mol   activation energy 237 ± 9 kJ/mol

CO[C@@:1]1(C#N)[O:2][CH2:3][C@H:4]1N>>CO/[C:1](C#N)=[CH:4]\N.[O:2]=[CH2:3]
broken C1–O2, C3–C4
energy change 45 ± 3 kJ/mol   activation energy 255 ± 9 kJ/mol

CO[C@@:1]1(C#[N:2])OC[C@H:3]1[NH2:4]>>CO[C:1](=C=[NH:2])OC[CH:3]=[NH:4]
broken C1–C3, N4–H5; formed N2–H5
energy change 151 ± 3 kJ/mol   activation energy 313 ± 3 kJ/mol

CO[C@@:1]1(C#N)[O:2]C[C@H:3]1N>>CO/[C:1](C#N)=[C:3](/N)C[OH:2]
broken C1–O2, C3–H4; formed O2–H4
energy change -39 ± 3 kJ/mol   activation energy 397 ± 3 kJ/mol

CO[C@:1]1(C#[N:2])[C@H](N)[CH2:4][O:3]1>>CO[C:1](=C=[NH:2])C(N)[CH:4]=[O:3]
broken C1–O3, C4–H5; formed N2–H5
energy change 80 ± 3 kJ/mol   activation energy 398 ± 3 kJ/mol

C[C@H]1CC=[C:1]=C[C@@H:2]2C(=O)[C@H:3]12>>C[C@H]1CC=[C:1]2C=[CH:2]C(=O)[C@H:3]12
broken C2–C3; formed C1–C3
energy change -275 ± 2 kJ/mol   activation energy 90 ± 2 kJ/mol

C[C@H]1CC=[C:1]=C[C@@H:2]2C(=[O:3])[C@H:4]12>>CC1CC=[c:1]2c[cH:2]c([o:3]2)=[CH:4]1
broken C2–C4; formed C1–O3
energy change -13 ± 2 kJ/mol   activation energy 214 ± 9 kJ/mol

C[C@H:1]1CC=[C:2]=C[C@@H:3]2C(=O)[C@H:4]12>>C/[C:1]1=[CH:4]\C(=O)/[CH:3]=C/[CH:2]=C/C1
broken C1–H5, C3–C4; formed C2–H5
energy change 134 ± 2 kJ/mol   activation energy 266 ± 2 kJ/mol

C[C@H]1CC=C=C[C@@H:1]2[C:2](=O)[C@H:3]12>>CC1CC=C=C[C:1]([CH:2]=O)=[CH:3]1
broken C1–H4, C2–C3; formed C2–H4
energy change -90 ± 2 kJ/mol   activation energy 271 ± 2 kJ/mol

C[C@H]1CC=C=[CH:1][C@@H:2]2C(=[O:3])[C@H:4]12>>CC1CC=C=[C:1]=[CH:2]/C([OH:3])=[CH:4]/1
broken C1–H5, C2–C4; formed O3–H5
energy change 75 ± 2 kJ/mol   activation energy 294 ± 2 kJ/mol

C[C@H:1]1CC=C=C[C@@H:2]2C(=[O:3])[C@H:4]12>>C/[C:1]1=[CH:4]\C([OH:3])=[CH:2]/C=C=CC1
broken C1–H5, C2–C4; formed O3–H5
energy change 179 ± 2 kJ/mol   activation energy 317 ± 2 kJ/mol

C/C(N)=[N:2]\C.O=C(Br)C#C[OH:1]>>CC(=[NH2+])[NH:2]C.O=C(Br)C#C[O-:1]
broken O1–H3; formed H3–N2
energy change -147 ± 3 kJ/mol   activation energy 144 ± 3 kJ/mol

C/[C:4](N)=N\[CH3:3].OC#C[C:2](Br)=[O:1]>>C[C@@:4](N)(N=[CH2:3])[O:1][C@H:2](Br)C#CO
broken C3–H5; formed O1–C4, C2–H5
energy change 30 ± 3 kJ/mol   activation energy 157 ± 3 kJ/mol

CS[C@H]1[C@@H:1]2N=C[CH2:2][Si@:3]12C>>CS[C@H]1[CH:1]=NC=[CH:2][Si@H:3]1C
broken C1–Si3, C2–H4; formed Si3–H4
energy change -56 ± 3 kJ/mol   activation energy 178 ± 3 kJ/mol

C[S:1][C@H:2]1[C@@H:3]2N=CC[Si@:4]12C>>C[S:1][Si:4]1(C)CC=N[CH:3]=[CH:2]1
broken S1–C2, C3–Si4; formed S1–Si4
energy change -170 ± 3 kJ/mol   activation energy 196 ± 9 kJ/mol

CS[C@H:1]1[C@@H:2]2N=[CH:3]C[Si@:4]12C>>CS[C:1]1=[Si:4](C)C[CH2:3]N=[CH:2]1
broken C1–H5, C2–Si4; formed C3–H5
energy change 8 ± 3 kJ/mol   activation energy 230 ± 3 kJ/mol

CS[C@H]1[C@H]2[Si@]1(C)C[CH:2]=[N:1]2>>CS[C@H]1[C@H]2[Si@]1(C)C[C:2][NH:1]2
broken C2–H3; formed N1–H3
energy change 144 ± 3 kJ/mol   activation energy 325 ± 3 kJ/mol

C=C1P(C=[CH2:1])C(C)=C[CH2:2]1>>C=C1P(=C[CH3:1])=C(C)C=[CH:2]1
broken C2–H3; formed C1–H3
energy change 136 ± 3 kJ/mol   activation energy 215 ± 3 kJ/mol

C=C1[P:2]([CH:1]=C)C(C)=C[CH2:3]1>>C=C1[P:2]=C(C)C=[CH:3]1.C=[CH2:1]
broken C1–P2, C3–H4; formed C1–H4
energy change 67 ± 3 kJ/mol   activation energy 219 ± 3 kJ/mol

C=C1C[CH:3]=C([CH3:4])P1[CH:2]=[CH2:1]>>C=C1C[CH:3]2C(=[CH2:4])P1[CH2:2][CH2:1]2
broken C4–H5; formed C1–C3, C2–H5
energy change -50 ± 3 kJ/mol   activation energy 286 ± 9 kJ/mol

C=CP1C([CH3:4])=[CH:3]C[C:1]1=[CH2:2]>>C=CP1C(=[CH2:4])[C@@H:3]2C[C@:1]12[CH3:2]
broken C4–H5; formed C1–C3, C2–H5
energy change 105 ± 3 kJ/mol   activation energy 326 ± 3 kJ/mol